[1,4] shift of a group, calculated (gas phase, no zero-point energy; closed-shell steps only; machine-learned potential)

(barrier, reaction energy; kcal/mol)
- C[C+]1CC[C@H]([C@@H]2CO2)C1 → C[C@]12CC[C@H](C=[O+]C1)C2: 20.1 ± 0.4, -41.1 ± 0.4
- C[C+]1CCC(S(C)=O)C1 → CC1(C)CCC([S+]=O)C1: 32.3 ± 0.6, 4.7 ± 0.7
- CC(C)=C=C=NC[SiH3] → C=N[C]C([SiH3])=C(C)C: 37.5 ± 0.6, 5.1 ± 0.6
- BC(=C=CCl)NCF → [BH2-]=C([NH+]=C)/C(F)=C/Cl: 46.6 ± 0.6, -2.1 ± 0.6
- C=N/N=C(/C)C#N → C[C]/N=N/CC#N: 55.4 ± 0.5, 27.1 ± 0.5
- CCCCC(=O)N=[N+]=[N-] → CCCC/N=N\N=C=O: 75.0 ± 0.7, 17.4 ± 0.6
- COCCCCC(=O)N=[N+]=[N-] → COCCCC/N=N\N=C=O: 75.0 ± 0.8, 17.7 ± 0.8
- [N-]=[N+]=NC(=O)CCCCC=O → O=C=N/N=N\CCCCC=O: 75.2 ± 0.8, 17.6 ± 0.8
- [N-]=[N+]=NC(=O)CCCCC(F)(F)F → O=C=N/N=N\CCCCC(F)(F)F: 75.6 ± 0.9, 17.6 ± 0.9
- CN(C)CCCCC(=O)N=[N+]=[N-] → CN(C)CCCC/N=N\N=C=O: 75.7 ± 0.8, 17.4 ± 0.8
- N#CCCCCC(=O)N=[N+]=[N-] → N#CCCCC/N=N\N=C=O: 76.7 ± 0.8, 18.3 ± 0.8
- CSCCCCN=[N+]=[N-] → C=N/N=N\CCCSC: 77.8 ± 0.6, 19.6 ± 0.6